Computed reactions, easiest found (gas phase, electronic energies; reactants and products apart; closed-shell steps only; machine-learned potential)

# C=CNN(C)N.CN(N)SN

| product | barrier (kcal/mol) | reaction energy (kcal/mol) |
|---|---|---|
| CN(N)NCCNSN(C)N | 77.1 ± 0.8 | -13.8 ± 0.8 |

# C/C(O)=C(\C)C(F)N([SiH3])CN

| product | barrier (kcal/mol) | reaction energy (kcal/mol) |
|---|---|---|
| CC(=O)/C(C)=C\N([SiH3])CN.F | 12.7 ± 0.8 | 8.9 ± 0.8 |
| CC(=O)[C@H](C)[C@H](F)N([SiH3])CN | 69.3 ± 0.8 | -7.8 ± 0.8 |
| C/C(O)=C(\C)C(F)N[SiH3].C=N | 69.6 ± 0.8 | 18.9 ± 0.8 |
| C/C=C(\C)C(F)N(CN)[SiH2]O | 72.7 ± 0.8 | -39.7 ± 0.8 |

# OC/C=C/NO.S=C(Cl)N1CS1

| product | barrier (kcal/mol) | reaction energy (kcal/mol) |
|---|---|---|
| OC[C@H](/C=N\O)[C@](S)(Cl)N1CS1 | 25.5 ± 0.9 | -27.8 ± 0.9 |
| OC[C@H](/C=N\O)S[C@H](Cl)N1CS1 | 27.3 ± 0.9 | -26.6 ± 0.8 |
| O/C=C/[C@H](NO)[C@](S)(Cl)N1CS1 | 29.9 ± 0.8 | -18.2 ± 0.8 |
| O/C=C\[C@H](NO)[C@](S)(Cl)N1CS1 | 31.8 ± 0.8 | -16.7 ± 0.8 |

# C/C=C(/C)C(O)(O)[SiH2]F

| product | barrier (kcal/mol) | reaction energy (kcal/mol) |
|---|---|---|
| C/C=C(/C)C(=O)[SiH2]F.O | 44.8 ± 0.6 | 7.4 ± 0.6 |
| CC/C(C)=C(/O)O[SiH2]F | 56.6 ± 0.6 | -33.4 ± 0.6 |
| C=CC(C)=C(O)O.F[SiH3] | 57.7 ± 0.6 | 20.2 ± 0.6 |
| C=C/C(C)=C(\O)[SiH2]F.O | 61.1 ± 0.8 | 8.9 ± 0.6 |
| C[C@H]1[C@@H](C)C(O)(O)[Si@H]1F | 70.7 ± 0.7 | -6.8 ± 0.6 |

# C=CC(S)C(=C)CCC

| product | barrier (kcal/mol) | reaction energy (kcal/mol) |
|---|---|---|
| C=C[C@H]1S[C@]1(C)CCC | 50.2 ± 0.6 | -5.5 ± 0.6 |
| C=C(CCC)/C(S)=C/C | 54.7 ± 0.6 | -6.7 ± 0.6 |
| C=C.C=C(C=S)CCC | 56.0 ± 2.1 | 18.5 ± 0.6 |
| C=C.C=CC(S)C(=C)C | 58.8 ± 0.6 | 25.0 ± 0.6 |
| C=C[C@H]1SC[C@H]1CCC | 61.4 ± 2.1 | -3.0 ± 0.6 |
| C=C1C[C@H](C)[C@@H](C)[C@@H]1S | 90.0 ± 0.6 | -21.3 ± 0.6 |

# C/C(N)=C1/CC(Cl)OCC1=O

| product | barrier (kcal/mol) | reaction energy (kcal/mol) |
|---|---|---|
| C=C(N)C1=C(O)COC(Cl)C1 | 29.7 ± 0.8 | 14.5 ± 0.8 |
| C/C(N)=C1/CC(Cl)OC=C1O | 66.7 ± 0.8 | 14.8 ± 0.8 |
| C/C(N)=C(/C=C/Cl)C(=O)CO | 80.3 ± 0.8 | 12.0 ± 0.8 |